Calculated reactions (gas phase, electronic energies; ±0.5 kcal/mol)

Start: BCC1OCCO1

| product | barrier (kcal/mol) | kind |
|---|---|---|
| BOCCOC=C | 23.6 |  |
| B1C[C@@H]2OC[C@H]1O2.[H][H] | 34.6 | loss of hydrogen |
| B/C=C/OCCO | 50.2 |  |
| B[C@@H]1CO[C@H](C)O1 | 61.2 |  |